Computed activation energies (electronic energies, gas phase; relative to separate molecules)

reaction, barrier (kcal/mol)
C#CC1=CCN=CC1=O>>C#CC1=C([O-])C=[N+]=CC1  43.4 ± 0.6
C#CC1=CCN=CC1=O>>C#CC1=CC[NH+]=C=C1[O-]  86.5 ± 0.6
CN1NC[SiH2][C@H]1[C@H]1CS1>>CN1NC[SiH2]C1/C=C\S  54.4 ± 2.1
CN1NC[SiH2][C@H]1[C@H]1CS1>>CN[C@@H]([SiH2]C=N)[C@H]1CS1  61.8 ± 0.6
C=C(F)NCO.CB(S)C(C)C>>CB(SC(C)(F)NCO)C(C)C  20.7 ± 0.9
C=C(/C=C/C)C(F)CCl>>C[C@H]1C=C([C@@H](F)CCl)C1  44.8 ± 0.6
C=C(/C=C/C)C(F)CCl>>C=C(/C=C/C)/C=C/Cl.F  63.6 ± 0.6
C=C(/C=C/C)C(F)CCl>>C=C(F)C(=C)/C=C/C.Cl  67.1 ± 0.6
C=C(/C=C/C)C(F)CCl>>C/C=C/[C@]1(C)[C@H](F)[C@H]1Cl  69.0 ± 2.1
C=C(/C=C/C)C(F)CCl>>C[C@H](Cl)/C=C1/CC[C@H]1F  78.8 ± 0.6
C=C(/C=C/C)C(F)CCl>>C=C1[C@H](F)C[C@H](C)[C@@H]1Cl  82.4 ± 0.6